Computed reactions and their energies (gas phase, no zero-point energy; ±0.6 kcal/mol)

# CNC(C)(N)P1CC(C)=C1O
* C=C(C)/C(O)=P/C(C)(N)NC, energy change 1.0 kcal/mol  (ring opening)
* CN[C@@](C)(N)P1C[C@@H](C)C1=O, energy change -10.0 kcal/mol
* CNC(C)(N)PCC(C)=C=O, energy change 5.0 kcal/mol

---

# S=C1N=CCC1S
* S[C@@]12N=CC[C@@H]1S2, energy change 5.8 kcal/mol
* C=C/N=C1/SC1S, energy change 29.0 kcal/mol  ([1,5] shift of a group)
* [S-][C@@]12[NH+]=CC[C@@H]1S2, energy change 24.9 kcal/mol
* SC1=N[C@@H]2C[C@@H]2S1, energy change 6.1 kcal/mol
* SC1=C(S)N=CC1, energy change 1.2 kcal/mol  ([1,3] hydrogen shift)
* SC1=NC=CC1S, energy change 1.9 kcal/mol  ([1,5] hydrogen shift)
* C/C=N\C(=S)C=S, energy change 14.8 kcal/mol

---

# CC(=O)C1BCCN1
* CC(=O)C1[BH-]2CC[NH+]21, energy change 1.1 kcal/mol  (ring closure (ring of 3))
* BC(NC=C)C(C)=O, energy change 23.6 kcal/mol
* C/C(O)=C1/BCCN1, energy change 2.2 kcal/mol  ([1,3] hydrogen shift)
* BCC/N=C/C(C)=O, energy change 20.2 kcal/mol
* C=C(O)C1BCCN1, energy change 13.0 kcal/mol  ([1,3] hydrogen shift)